Easiest reactions found, calculated (electronic energies, gas phase; reactants and products apart; closed-shell steps only)

Start: N#CN1CC1N=S

| product | barrier (eV) | reaction energy (eV) |
|---|---|---|
| N#C[N-]CC=[N+]=S | 0.56 ± 0.09 | 0.20 ± 0.09 |
| N#CN1C=NSC1 | 1.15 ± 0.09 | -2.08 ± 0.09 |
| N#CN1C/C1=N\S | 2.43 ± 0.09 | -0.25 ± 0.09 |


Start: C=C1OC(Cl)S1.CC#CSCC

| product | barrier (eV) | reaction energy (eV) |
|---|---|---|
| C=C=C(C[C@@H]1O[C@H](Cl)S1)SCC | 1.69 ± 0.04 | -0.97 ± 0.04 |
| C=C=C(SCC)[C@@]1(C)O[C@@H](Cl)S1 | 1.86 ± 0.04 | -1.13 ± 0.04 |


Start: CC(C)=CCF

| product | barrier (eV) | reaction energy (eV) |
|---|---|---|
| C=CC(=C)C.F | 2.53 ± 0.02 | 0.39 ± 0.02 |
| C=CC(C)(C)F | 2.61 ± 0.02 | -0.18 ± 0.02 |
| CC1(C)CC1F | 3.03 ± 0.09 | 0.33 ± 0.02 |
| C=C=C(C)C.F | 3.24 ± 0.02 | 0.97 ± 0.02 |
| CC(C)/C=C/F | 3.50 ± 0.02 | 0.05 ± 0.02 |
| C.C=C=CCF | 4.75 ± 0.09 | 1.50 ± 0.02 |


Start: C=C(S)SCC1=C(C)CC=C1

| product | barrier (eV) | reaction energy (eV) |
|---|---|---|
| C=C1C=CCC1(C)CC(=S)S | 0.87 ± 0.03 | -0.29 ± 0.03 |
| C=C(S)SCC1=CCC=C1C | 1.37 ± 0.03 | 0.03 ± 0.03 |
| C=C1SC[C@@]2(C=CC[C@@H]2C)S1 | 1.95 ± 0.09 | -0.65 ± 0.03 |
| CC1=C2CSC(=S)CC(C1)C2 | 2.11 ± 0.03 | -0.26 ± 0.03 |
| CC(=S)SCC1=C(C)CC=C1 | 2.13 ± 0.03 | -0.49 ± 0.03 |
| C=C(S)SCC1=CCCC1=C | 3.44 ± 0.03 | 0.09 ± 0.03 |


Start: CCSSC(O)(CC)NC

| product | barrier (eV) | reaction energy (eV) |
|---|---|---|
| CCC(=O)NC.CC[SH]=S | 0.70 ± 0.03 | 0.75 ± 0.03 |
| CCSSC(=O)CC.CN | 1.58 ± 0.03 | 0.26 ± 0.03 |
| CC=S.CCC(O)(S)NC | 3.16 ± 0.03 | 1.30 ± 0.03 |
| CC.CCSSC(=O)NC | 3.46 ± 0.03 | -0.28 ± 0.03 |


Start: C=C(C)PCC.C=C1C(=O)C1N

| product | barrier (eV) | reaction energy (eV) |
|---|---|---|
| C=C(C[C@@]1(O)C(=C)[C@@H]1N)PCC | 0.97 ± 0.04 | -1.18 ± 0.04 |
| CCP[C@@]1(C)CCC2=C(O1)[C@H]2N | 1.15 ± 0.04 | -0.69 ± 0.04 |
| CCP[C@@]1(C)COC2=C(C1)[C@H]2N | 1.35 ± 0.04 | -0.62 ± 0.04 |


Start: CCNC/C(=C/OC)CC

| product | barrier (eV) | reaction energy (eV) |
|---|---|---|
| CCN[C@@H]1[C@H](CC)[C@H]1OC | 3.28 ± 0.03 | 0.38 ± 0.03 |
| C.C=NC/C(=C/OC)CC | 3.76 ± 0.09 | 0.75 ± 0.03 |
| CCNCC1(COC)CC1 | 3.98 ± 0.09 | 0.42 ± 0.03 |
| C=NCC.CC/C=C\OC | 4.47 ± 0.03 | 0.91 ± 0.03 |


Start: B[Si]1(C)CC1=C.C=C(S)[SiH2]C

| product | barrier (eV) | reaction energy (eV) |
|---|---|---|
| B[Si@@]1(C)C[C@H]1CCC(=S)[SiH2]C | 0.64 ± 0.03 | -1.43 ± 0.03 |


Start: CC1(S)SC1=S.OC/C=C/CS

| product | barrier (eV) | reaction energy (eV) |
|---|---|---|
| C[C@@]1(S)S[C@H]1S[C@@H](/C=C\O)CS | 0.96 ± 0.04 | -1.09 ± 0.04 |


Start: O=CC1(C(=O)C(=O)F)CC1

| product | barrier (eV) | reaction energy (eV) |
|---|---|---|
| O=CC1(C(=O)F)CC1.[C-]#[O+] | 1.70 ± 0.03 | -0.24 ± 0.03 |
| CCC(=C=O)C(=O)C(=O)F | 2.39 ± 0.03 | -0.61 ± 0.03 |
| C=C/C(C=O)=C(\O)C(=O)F | 2.50 ± 0.03 | -0.10 ± 0.03 |
| O=C=C(C=O)CCF.[C-]#[O+] | 3.62 ± 0.03 | 0.16 ± 0.03 |


Start: C=C/C(N)=C/[SiH2]C

| product | barrier (eV) | reaction energy (eV) |
|---|---|---|
| C[SiH2]C1CC=C1N | 2.02 ± 0.02 | 0.47 ± 0.02 |
| C=CC(=N)C[SiH2]C | 2.59 ± 0.02 | -0.01 ± 0.02 |
| C/C=C(N)\C=[SiH]/C | 2.61 ± 0.02 | 0.86 ± 0.02 |
| C.C=CC(=N)C=[SiH2] | 2.74 ± 0.02 | 2.06 ± 0.02 |
| C[SiH2][C@@H]1C(=N)[C@@H]1C | 3.07 ± 0.09 | 0.89 ± 0.02 |
| C/C=C(\N)C1C[SiH2]1 | 3.57 ± 0.09 | 0.98 ± 0.02 |


Start: C[SiH2]/C(NSC)=C(\C)F

| product | barrier (eV) | reaction energy (eV) |
|---|---|---|
| C=S.C[SiH2]C(=N)C(C)F | 1.89 ± 0.03 | 0.84 ± 0.03 |
| C=S.C[SiH2]/C(N)=C(\C)F | 2.68 ± 0.03 | 0.79 ± 0.03 |
| C=C=C(NSC)[SiH2]C.F | 2.78 ± 0.03 | 1.28 ± 0.03 |